Calculated reaction path (gas phase, no zero-point energy; ±0.02 eV)

NC1=NOC(S)=NC1 → C=NC(=O)S.N#CN (retro-[4+2] cycloaddition)

13
reactant, positions in Å
N 0.1 -1.9 -1.2
C 0.2 -0.8 -0.4
N 0.5 -1.0 0.8
O 0.6 0.2 1.6
C -0.1 1.3 1.1
S -0.4 2.5 2.4
N -0.5 1.5 -0.1
C -0.0 0.5 -1.0
H -0.6 -1.9 -2.0
H 0.1 -2.8 -0.7
H 0.0 1.7 3.4
H -0.8 0.4 -1.8
H 0.9 0.9 -1.5

13
transition state, 1.28 eV above the reactant
N -0.6 -2.0 -1.2
C 0.1 -1.1 -0.3
N 0.6 -1.4 0.8
O 1.2 0.7 1.3
C 0.2 1.4 1.1
S -0.6 2.4 2.2
N -0.4 1.3 -0.1
C 0.2 0.4 -1.0
H -1.3 -1.5 -1.8
H -0.9 -2.8 -0.8
H 0.4 2.2 3.2
H -0.3 0.4 -1.9
H 1.3 0.5 -1.0

13
product, -0.70 eV relative to the reactant
N -1.5 -1.9 0.5
C -0.1 -1.9 0.4
N 1.0 -1.9 0.2
O 1.4 2.2 0.6
C 0.4 1.7 0.2
S -1.1 1.6 1.1
N 0.1 1.3 -1.2
C 1.1 0.6 -1.6
H -1.8 -1.1 1.0
H -1.9 -2.7 0.8
H -0.5 2.0 2.3
H 1.0 0.2 -2.7
H 1.9 0.3 -1.1

Bond lengths, start to saddle to product (Å; atoms in order): C2–C8 1.49, 1.71, 3.41; N3–O4 1.44, 2.23, 4.17